[1,3] hydrogen shift, calculated reaction energy and barrier (gas phase, electronic energies; closed-shell steps only; ±0.8 kcal/mol)

(reaction energy, barrier; kcal/mol)
CC(F)(CO)C1=C(S)NCO1 → CC(F)(CO)C1=C([S-])[NH2+]CO1: 14.8, 38.3
COCC(=O)CC(=O)CC#N → COCC(=O)/C=C(/O)CC#N: 6.1, 61.3
CS(=O)C(=O)CC(=O)C(F)F → CS(=O)/C(O)=C/C(=O)C(F)F: -0.6, 67.3
NC(=O)C(=O)CC=O → NC(=O)/C(O)=C\C=O: 5.5, 67.5
CCCC(=O)PF → CC/C=C(/O)PF: 8.9, 69.3
CNC(=C=C(C)OC)OC → C/N=C(/C=C(\C)OC)OC: -16.0, 77.6